Computed reactions, easiest found (gas phase, no zero-point energy; products apart)

reaction, reaction energy, barrier (kcal/mol)
C[Si](C)(Cl)CC(F)(F)F>>C=C(F)F.C[Si](C)(F)Cl  -3 ± 1  42 ± 1
C[Si](C)(Cl)CC(F)(F)F>>C[Si](C)(Cl)C=C(F)F.F  29 ± 1  71 ± 1
C[Si](C)(Cl)CC(F)(F)F>>C[Si](C)=CC(F)(F)F.Cl  78 ± 1  79 ± 1
C[Si](C)(Cl)CC(F)(F)F>>C=[Si](C)CC(F)(F)F.Cl  82 ± 1  82 ± 1
C[Si](C)(Cl)CC(F)(F)F>>C.C/[Si](Cl)=C\C(F)(F)F  55 ± 1  90 ± 1
C[Si](C)(Cl)CC(F)(F)F>>C=[Si](C)Cl.CC(F)(F)F  56 ± 1  99 ± 1
C[Si](C)(Cl)CC(F)(F)F>>C[SiH](CCl)CC(F)(F)F  45 ± 1  102 ± 1
C[Si](C)(Cl)CC(F)(F)F>>C[Si](C)(Cl)C(F)(F)CF  23 ± 1  103 ± 1
CC1C(P)=C1C=O>>CC1C(=P)/C1=C\O  -1 ± 1  26 ± 1
CC1C(P)=C1C=O>>C/C=C(\C=O)C=P  -30 ± 1  41 ± 1
CC1C(P)=C1C=O>>C[C@@H]1[C@@H]2P[C@]12C=O  -16 ± 1  41 ± 1
CC1C(P)=C1C=O>>CC1=C(P)C/1=C/O  14 ± 1  62 ± 1
CC1C(P)=C1C=O>>C.O=CC1=CC1=P  23 ± 1  81 ± 1
C=C/N=C1\ON1CC>>C=CN1C(=O)N1CC  -17 ± 1  12 ± 2
C[C@@H]1CC[C@@](F)(N=N)N1>>CC1CCC(N=N)=N1.F  13 ± 1  42 ± 1
C[C@@H]1CC[C@@](F)(N=N)N1>>CC1CC=C(N=N)N1.F  21 ± 1  44 ± 1
C[C@@H]1CC[C@@](F)(N=N)N1>>CC1CCC(F)=N1.N=N  18 ± 1  58 ± 1